Isomers by computed energy, kcal/mol (gas phase, no zero-point energy; best shapes found; ±0.6 kcal/mol)

| isomer | energy |
|---|---|
| CCCc1ccncc1 | 0 |
| C1=NCC=C2CCCC12 | 20 |
| C1=C[C@@H]2CCC[C@H]2C=N1 | 23 |
| CCCC1=C=CN=CC1 | 75 |

---

| isomer | energy |
|---|---|
| CO[Si](C)(O)COC(=O)CN | 0 |
| COC[Si](C)(O)OC(=O)CN | 0 |
| COC[SiH](O)COC(=O)CN | 50 |

---

| isomer | energy |
|---|---|
| COCCCCNC(C)=O | 0 |
| COC(CCCN)C(C)=O | 14 |
| COCC(CCN)C(C)=O | 15 |
| C=C([O-])[NH2+]CCCCOC | 42 |

---

| isomer | energy |
|---|---|
| CN=C(C)C | 0 |
| C=C(C)NC | 2 |
| C=C([CH2-])[NH2+]C | 64 |
| [CH-]=C(C)[NH2+]C | 71 |

---

| isomer | energy |
|---|---|
| CN(/C=C\O)CCC#N | 0 |
| C=C=N[C@@H](O)[C@@H]1CN1C | 33 |
| C#CN[C@@H](O)[C@@H]1CN1C | 47 |

---

| isomer | energy |
|---|---|
| CC(=O)[C@@H](Cl)C[Si@H](C)O | 0 |
| C[C@H]1O[Si@@H](C)[C@@H](O)[C@@H]1Cl | 11 |
| C[C@@H]1O[Si@@H](C)[C@@H](O)[C@@H]1Cl | 12 |
| CC1(C)O[SiH2][C@@H](O)[C@@H]1Cl | 21 |
| C[SiH2][C@@H](O)[C@H](Cl)C(C)=O | 47 |
| C[SiH2][C@H]1O[C@@](C)(O)[C@H]1Cl | 57 |
| C[SiH2][C@H]1O[C@](C)(O)[C@H]1Cl | 58 |

---

| isomer | energy |
|---|---|
| C=C1S/C(=N/[C@@H](C)N)O[C@H]1C | 0 |
| C=C(S/C=N/C(C)N)C(C)=O | 10 |
| C=C(SC1=N[C@@H](C)N1)[C@H](C)O | 23 |

---

| isomer | energy |
|---|---|
| O=C1CCCCCO1 | 0 |
| CC(=O)CCCC=O | 11 |
| C1C[C@@H]2CO[C@H](C1)O2 | 13 |
| O=CCCCCC=O | 19 |
| O=CCC/C=C/CO | 31 |
| O=CCC/C=C\CO | 31 |
| O=C[C@@H]1CC[C@H]1CO | 33 |
| O=CCCCC1CO1 | 40 |
| O/C=C/CCC1CO1 | 49 |

---

| isomer | energy |
|---|---|
| Clc1ccc(CCCBr)cc1 | 0 |
| ClC1=C[C@H]2[C@H](Br)CC[C@@H]2C=C1 | 22 |
| Cl[C@H]1C=C[C@]2(C=C1)C[C@@H]2CBr | 39 |

---

| isomer | energy |
|---|---|
| C=COC(Cl)C(C)=O | 0 |
| C=C1OCCOC1Cl | 2 |
| C[C@@]1(CC=O)O[C@H]1Cl | 4 |
| C/C(=C\Cl)OCC=O | 5 |
| C=CO/C(Cl)=C(\C)O | 8 |
| C=COC(Cl)C(=C)O | 10 |